Easiest reactions found, calculated (electronic energies, gas phase; reactants and products apart; closed-shell steps only)

Start: C[C@]1(S)CC[C@H]1CN
→ CC(=S)CCCCN: barrier 63 ± 1 kcal/mol; energy change -4 ± 1 kcal/mol
→ CCC(CN)C(C)=S: barrier 65 ± 1 kcal/mol; energy change -7 ± 1 kcal/mol
→ C=C1CCC1(C)S.N: barrier 71 ± 1 kcal/mol; energy change +16 ± 1 kcal/mol  (loss of ammonia)
→ CC1=C(CN)CC1.S: barrier 80 ± 2 kcal/mol; energy change +24 ± 1 kcal/mol  (loss of hydrogen sulfide)
→ C.NCC1CCC1=S: barrier 90 ± 2 kcal/mol; energy change +18 ± 1 kcal/mol  (loss of methane)

Start: CC(C)(S)C1(O)CCC=C1Cl
→ CC(C)=S.OC1=C(Cl)CCC1: barrier 44 ± 1 kcal/mol; energy change +15 ± 1 kcal/mol
→ CC1(C)S[C@]2(Cl)CCC[C@]12O: barrier 53 ± 2 kcal/mol; energy change -10 ± 1 kcal/mol
→ C=C(C)C1(O)CCC=C1Cl.S: barrier 60 ± 1 kcal/mol; energy change +19 ± 1 kcal/mol  (loss of hydrogen sulfide)
→ CC(C)(S)C1=CCC=C1Cl.O: barrier 64 ± 1 kcal/mol; energy change +10 ± 1 kcal/mol  (loss of water)
→ CC(C)(S)C1=C(Cl)C=CC1.O: barrier 66 ± 1 kcal/mol; energy change +10 ± 1 kcal/mol  (loss of water)
→ CC(C)(S)[C@]12CCC[C@@]1(Cl)O2: barrier 72 ± 1 kcal/mol; energy change +8 ± 1 kcal/mol
→ CC(C)=S.OC1CCC=C1Cl: barrier 73 ± 1 kcal/mol; energy change +20 ± 1 kcal/mol
→ CC(C)(S)C(=O)CC/C=C/Cl: barrier 79 ± 1 kcal/mol; energy change +4 ± 1 kcal/mol
→ CC/C=C(/Cl)C(=O)C(C)(C)S: barrier 87 ± 1 kcal/mol; energy change +7 ± 1 kcal/mol

Start: C/C=C(/N)C(Cl)CO
→ C=O.CC/C(N)=C/Cl: barrier 37 ± 1 kcal/mol; energy change +19 ± 1 kcal/mol  (loss of formaldehyde)
→ CC=C=N.OCCCl: barrier 119 ± 1 kcal/mol; energy change +31 ± 1 kcal/mol

Start: CC[SiH](O)CC
→ CC[Si](=O)CC.[H][H]: barrier 63 ± 1 kcal/mol; energy change +44 ± 1 kcal/mol  (loss of hydrogen)
→ CC.CC[SiH]=O: barrier 67 ± 1 kcal/mol; energy change +40 ± 1 kcal/mol  (loss of ethane)
→ C/C=[SiH]/CC.O: barrier 78 ± 1 kcal/mol; energy change +75 ± 1 kcal/mol  (loss of water)
→ CC[SiH]1CC1.O: barrier 85 ± 1 kcal/mol; energy change +64 ± 1 kcal/mol  (loss of water)
→ C/C=[Si](\O)CC.[H][H]: barrier 89 ± 1 kcal/mol; energy change +57 ± 1 kcal/mol  (loss of hydrogen)
→ CC[Si]1(O)CC1.[H][H]: barrier 93 ± 1 kcal/mol; energy change +46 ± 1 kcal/mol  (loss of hydrogen)
→ CC[Si](C)(C)O: barrier 107 ± 2 kcal/mol; energy change -14 ± 1 kcal/mol

Start: C#CONC(C)C=O
→ C=C=O.CC(=N)C=O: barrier 13 ± 1 kcal/mol; energy change -61 ± 1 kcal/mol  (loss of ketene)
→ CC(C=O)NC=C=O: barrier 23 ± 2 kcal/mol; energy change -63 ± 1 kcal/mol  ([1,3] shift of a group)
→ CC=N.O=C=CC=O: barrier 30 ± 1 kcal/mol; energy change -63 ± 1 kcal/mol

Start: C=C(CC)[C-]1C2O[S+]12.ClCC1=CCN1
→ CCC1=C2SO[C@H]2[C@]2(CCl)NC[C@@H]2C1: barrier 18 ± 1 kcal/mol; energy change -46 ± 1 kcal/mol
→ CCC1=C2SO[C@H]2[C@@]2(CCl)NC[C@H]2C1: barrier 20 ± 1 kcal/mol; energy change -45 ± 1 kcal/mol
→ CCC1=C2SO[C@H]2[C@H]2CN[C@@]2(CCl)C1: barrier 20 ± 1 kcal/mol; energy change -48 ± 1 kcal/mol
→ CC/C(CC1CN[C-]1CCl)=C1/C2O[S+]12: barrier 26 ± 2 kcal/mol; energy change +17 ± 2 kcal/mol  (addition)
→ CC[C@](C)([C-]1C2O[S+]12)[C@H]1CN=C1CCl: barrier 34 ± 1 kcal/mol; energy change -31 ± 1 kcal/mol  (addition)
→ C=C(CC)[C@]1([C@]2(CCl)C=CN2)COS1: barrier 45 ± 1 kcal/mol; energy change -18 ± 1 kcal/mol